Isomers by computed energy, kcal/mol (gas phase, electronic energies; best shapes found; machine-learned potential, ±0.5 kcal/mol)

| isomer | energy |
|---|---|
| B1C2=C1CNCC2 | 0 |
| C=NCC1=C(C)B1 | 9 |
| C=[NH+]/C=C1[BH-]=C/1C | 27 |
| B=C(C)/C=C\N=C | 36 |
| C=C1BC12CN2C | 55 |